[R]C(O)=CC(=O)CC(F)F ([1,5] hydrogen shift): computed barriers for 5 substituents R (gas phase, no zero-point energy; lowest routes found; ±0.8 kcal/mol)

R = methylsulfonyl: CS(=O)(=O)/C(O)=C/C(=O)CC(F)F → CS(=O)(=O)C(=O)/C=C(\O)CC(F)F

barrier, kcal/mol
CC(C)(C)/C(O)=C/C(=O)CC(F)F → CC(C)(C)C(=O)/C=C(\O)CC(F)F: 5
C=C(C)/C(O)=C/C(=O)CC(F)F → C=C(C)C(=O)/C=C(\O)CC(F)F: 4
O=C(/C=C\O)CC(F)F → O=C/C=C(\O)CC(F)F: 4
C=CC/C(O)=C/C(=O)CC(F)F → C=CCC(=O)/C=C(\O)CC(F)F: 3
CS(=O)(=O)/C(O)=C/C(=O)CC(F)F → CS(=O)(=O)C(=O)/C=C(\O)CC(F)F: 3